Easiest reactions found, calculated (gas phase, no zero-point energy; products apart; closed-shell steps only)

reaction, barrier, reaction energy (kJ/mol)
C/C(CO)=N\OC(N)O -> C/C(CO)=N\OC=O.N | 166 ± 3 | 27 ± 3
C/C(CO)=N\OC(N)O -> CC(CO)N=O.NC=O | 193 ± 3 | 83 ± 3
C/C(CO)=N\OC(N)O -> CC(CO)N=O.N=CO | 227 ± 3 | 128 ± 3
C/C(CO)=N\OC(N)O -> C/C(CO)=N\OC=N.O | 230 ± 3 | 65 ± 3
C/C=N\C(F)C(C)(C)F -> C=C/N=C\C(C)(C)F.F | 235 ± 3 | 80 ± 3
C/C(Cl)=C\P -> CC1(Cl)CP1 | 206 ± 8 | -1 ± 1
C/C(Cl)=C\P -> C=C(Cl)C=P.[H][H] | 242 ± 1 | 146 ± 1
C/C(Cl)=C\P -> CC(Cl)C=P | 258 ± 2 | 5 ± 1
C/C(Cl)=C\P -> CC#CP.Cl | 277 ± 1 | 110 ± 1
C/C(Cl)=C\P -> CC1=CP1.Cl | 283 ± 1 | 129 ± 1
C/C(Cl)=C\P -> C=C=CP.Cl | 286 ± 2 | 132 ± 1
ON[C@@H]1CC[C@H]1F -> [O-][NH2+][C@@H]1CC[C@H]1F | 209 ± 2 | 84 ± 2
ON[C@@H]1CC[C@H]1F -> N=C1CCC1F.O | 265 ± 2 | -99 ± 2
ON[C@@H]1CC[C@H]1F -> CCC(F)/C=N/O | 274 ± 9 | -62 ± 2
ON[C@@H]1CC[C@H]1F -> F.ONC1=CCC1 | 285 ± 2 | 72 ± 2
ON[C@@H]1CC[C@H]1F -> C=C.ON/C=C\F | 313 ± 2 | 118 ± 2